Computed activation energies (gas phase, electronic energies; closed-shell steps only)

reactant: C/C(N)=C(/C)OC(C)N
product: CC(=O)C(C)N.CC=N
barrier: 37.2 ± 0.6 kcal/mol

---

reactant: CN[C@@]1(CN)C[C@@H]1N
product: CN[C@@]1([C@H](C)N)CN1
barrier: 64.4 ± 0.6 kcal/mol

reactant: CN[C@@]1(CN)C[C@@H]1N
product: C/N=C(\CN)C(C)N
barrier: 68.7 ± 2.1 kcal/mol

reactant: CN[C@@]1(CN)C[C@@H]1N
product: CNC(C)(C=N)CN
barrier: 85.5 ± 0.6 kcal/mol

---

reactant: BOC1(C)CO1
product: CC1=[O+]C[BH2-]O1
barrier: 34.4 ± 0.4 kcal/mol

reactant: BOC1(C)CO1
product: B=O.CC(C)=O
barrier: 48.6 ± 0.5 kcal/mol

reactant: BOC1(C)CO1
product: BOC(C)C=O
barrier: 54.6 ± 0.4 kcal/mol

reactant: BOC1(C)CO1
product: BOC(=C)CO
barrier: 63.0 ± 0.4 kcal/mol

reactant: BOC1(C)CO1
product: BO.C=C1CO1
barrier: 70.8 ± 0.5 kcal/mol

reactant: BOC1(C)CO1
product: CC1(CO)BO1
barrier: 78.6 ± 0.4 kcal/mol